Computed activation energies (gas phase, electronic energies; closed-shell steps only; from a machine-learned potential)

Start: C#C[C@@H]1COC[C@@H](NC)C1
→ C#C[C@H]1[CH-][C@H]([NH2+]C)COC1: barrier 297 ± 3 kJ/mol
→ C#CC(C/C=N/C)C[OH+][CH2-]: barrier 382 ± 3 kJ/mol
→ C#C[C@H](C=O)C[C@@H](C)NC: barrier 394 ± 9 kJ/mol
→ C#CC(C)COC/C=N/C: barrier 435 ± 3 kJ/mol
→ C#C.CNC1CC=COC1: barrier 469 ± 3 kJ/mol

* * *

Start: C#C/C(C)=C\C(=C/Cl)CO
→ CC1=C=CC(Cl)C(CO)=C1: barrier 175 ± 3 kJ/mol